[1,2] hydrogen shift, calculated reaction energy and barrier (electronic energies, gas phase; closed-shell steps only; machine-learned potential, ±2 kJ/mol)

reaction energy, barrier in kJ/mol
C=NC(N)C#COC | C=N/C(N)=C\[C]OC | -3 | 230
C=NN(C)SC | [CH]NN(C)SC | +173 | 336
C=CN(C)C(C)SC | C=C[NH+]([CH2-])C(C)SC | +286 | 381
C=CC1=CNO1 | C=CC1[C]NO1 | +136 | 265
CC1=C(CS)NC1 | CC1[CH-][NH+]=C1CS | +148 | 250
O=NSN=C1NN1 | O=NS/N=C1/[N-][NH2+]1 | +34 | 178